Computed reactions and their energies (gas phase, electronic energies; relative to separate molecules; products apart, ions in contact; closed-shell steps only; machine-learned potential)

Reactant: COC(N)([O-])/C=C/C(C)C
Product: CC(C)/C=C/C(=N)[O-].CO
Reaction energy: -23.6 ± 0.7 kcal/mol

Reactant: COC(N)([O-])/C=C/C(C)C
Product: COC(=O)/C=[C-]/C(C)C.N
Reaction energy: +13.6 ± 0.7 kcal/mol

Reactant: CCC1[SiH2]NNCC1=O
Product: C=C(O)C(CC)[SiH2]N=N
Reaction energy: +28.9 ± 0.6 kcal/mol

Reactant: CCC1[SiH2]NNCC1=O
Product: CCC([SiH2]N)C(=O)C=N
Reaction energy: -19.4 ± 0.6 kcal/mol

Reactant: CCC1[SiH2]NNCC1=O
Product: C=C([O-])C(CC)[SiH2][NH+]=N
Reaction energy: +57.2 ± 2.1 kcal/mol

Reactant: CCC1[SiH2]NNCC1=O
Product: CC[C@@H]1[SiH2]NN2C[C@]12O
Reaction energy: +24.3 ± 0.6 kcal/mol

Reactant: CCC1[SiH2]NNCC1=O
Product: CCC1[SiH2]N[NH2+]C=C1[O-]
Reaction energy: +42.8 ± 0.6 kcal/mol

Reactant: CCC1[SiH2]NNCC1=O
Product: CCC(=C=O)[SiH2]NNC
Reaction energy: +14.8 ± 0.6 kcal/mol

Reactant: BC1=C([C@@H](C)O)C[C@@]12CO2
Product: B/C(C(=C)C(C)O)=C1/CO1
Reaction energy: -1.9 ± 0.7 kcal/mol

Reactant: BC1=C([C@@H](C)O)C[C@@]12CO2
Product: BC1=C([C@@H](C)O)C[C@H]1C=O
Reaction energy: -21.3 ± 0.7 kcal/mol

Reactant: BC1=C([C@@H](C)O)C[C@@]12CO2
Product: BC1=C(C(C)O)C=C1CO
Reaction energy: +16.3 ± 0.7 kcal/mol

Reactant: BC1=C([C@@H](C)O)C[C@@]12CO2
Product: BC1=C(C(C)O)C=C1OC
Reaction energy: +9.5 ± 0.7 kcal/mol

Reactant: CSC(N)P.S=NC1CSC1
Product: CSC(P)NSNC1CSC1
Reaction energy: -33.0 ± 2.1 kcal/mol

Reactant: O=C1OCN=NC1=S
Product: C=NN=C=S.O=C=O
Reaction energy: -29.4 ± 0.6 kcal/mol

Reactant: O=C1OCN=NC1=S
Product: O=C1SC12N=NCO2
Reaction energy: +4.8 ± 0.6 kcal/mol

Reactant: O=C1OCN=NC1=S
Product: O=c1oc[nH+]nc1[S-]
Reaction energy: -6.4 ± 0.6 kcal/mol

Reactant: O=C1OCN=NC1=S
Product: O=c1ocnnc1S
Reaction energy: -22.7 ± 0.6 kcal/mol

Reactant: C[SiH2]C(=S)/C=C(\N)C(=N)O
Product: C[SiH2]/C(S)=C/C(=N)C(=N)O
Reaction energy: +9.1 ± 0.7 kcal/mol

Reactant: C[SiH2]C(=S)/C=C(\N)C(=N)O
Product: C[SiH2]C(=S)/C=C(\N)C(N)=O
Reaction energy: -13.3 ± 0.7 kcal/mol

Reactant: C[SiH2]C(=S)/C=C(\N)C(=N)O
Product: C[SiH2]C1=CC(C(=N)O)NS1
Reaction energy: +8.8 ± 0.7 kcal/mol